Loss of propene, calculated (gas phase, electronic energies; products apart; closed-shell steps only; from a machine-learned potential)

barrier, reaction energy in eV
- CCCB(CC)CC(C)O → C=CC.CCCB(O)CC: 0.79 ± 0.03, -0.80 ± 0.03
- C=CCSCOC#CCl → C=CC.S=COC#CCl: 1.79 ± 0.03, +0.67 ± 0.03
- C=CCOC(O)SC → C=CC.CSC(=O)O: 1.89 ± 0.02, -0.79 ± 0.02
- CC(C)CC(O)=C1CC1 → C=C(O)C1CC1.C=CC: 2.41 ± 0.02, +0.64 ± 0.02
- C=CCC1CCC1=O → C=CC.O=C1C=CC1: 2.47 ± 0.02, +1.14 ± 0.01
- C=CNCC(C)C=O → C=CC.N=CCC=O: 2.66 ± 0.02, +0.80 ± 0.02
- CCCOC(S)Cl → C=CC.OC(S)Cl: 3.02 ± 0.02, +0.64 ± 0.02
- C=C(CC)C(C)C → C=CC.C=CCC: 4.95 ± 0.01, +1.12 ± 0.01